Loss of formic acid: 8 computed examples (gas phase, no zero-point energy; products apart; closed-shell steps only)

(reaction energy; kJ/mol)
CC(O)=C=C(C)OC=O → CC#CC(C)=O.O=CO: 13 ± 2
CC(=S)C(N)N(C)C(O)O → CNC(N)C(C)=S.O=CO: 23 ± 3
CCC(C)(Cl)OC(O)O → CCC(C)(O)Cl.O=CO: -1 ± 3
O=CONCO → N=CO.O=CO: -144 ± 2
CC(OC=O)C1=CC1 → C=CC1=CC1.O=CO: 54 ± 1
CNC(CF)CCOC=O → C=CC(CF)NC.O=CO: 60 ± 3
CC/C(OC=O)=C(/C)F → CC=C=C(C)F.O=CO: 114 ± 3
N/C=C\C(=S)C(=O)O → N=CC=C=S.O=CO: 161 ± 2